Lowest calculated barriers found (gas phase, no zero-point energy; relative to separate molecules; products apart, ions in contact; closed-shell steps only)

Reactant: N=CC(O)ON.OC1=C(F)CO1
Product: NO[C@H](O)[C@@H](N)[C@]1(F)COC1=O
Barrier: 4.6 ± 0.8 kcal/mol
Reaction energy: -63.4 ± 0.8 kcal/mol

Reactant: N=CC(O)ON.OC1=C(F)CO1
Product: NO[C@H](O)CN[C@]1(F)COC1=O
Barrier: 26.4 ± 0.9 kcal/mol
Reaction energy: -60.0 ± 0.8 kcal/mol

---

Reactant: OPC1CC1.S=C1CCP1
Product: PCCC(=S)OPC1CC1
Barrier: 55.4 ± 0.7 kcal/mol
Reaction energy: -22.4 ± 0.7 kcal/mol

---

Reactant: C=NC1OCC(=O)OC1=O
Product: C#N.O=C1COC=C(O)O1
Barrier: 57.0 ± 0.7 kcal/mol
Reaction energy: 23.8 ± 0.7 kcal/mol

Reactant: C=NC1OCC(=O)OC1=O
Product: O=C1COC2=NCOC2O1
Barrier: 60.8 ± 0.7 kcal/mol
Reaction energy: 1.3 ± 0.7 kcal/mol

Reactant: C=NC1OCC(=O)OC1=O
Product: C/N=C/C(=O)OC(=O)C=O
Barrier: 64.3 ± 0.7 kcal/mol
Reaction energy: 6.0 ± 0.7 kcal/mol

Reactant: C=NC1OCC(=O)OC1=O
Product: C=NC(=C=O)OCC(=O)O
Barrier: 67.1 ± 0.7 kcal/mol
Reaction energy: 29.6 ± 0.7 kcal/mol

Reactant: C=NC1OCC(=O)OC1=O
Product: C=NC(OC=C=O)C(=O)O
Barrier: 71.9 ± 0.7 kcal/mol
Reaction energy: 30.6 ± 0.7 kcal/mol

---

Reactant: C=C1NC2(Br)OON12
Product: C=C1NC(=O)[N+]1=O.[Br-]
Barrier: 9.4 ± 2.1 kcal/mol
Reaction energy: -49.2 ± 2.1 kcal/mol

---

Reactant: C=CN1CCOC1
Product: C=COC/N=C\C
Barrier: 66.8 ± 0.5 kcal/mol
Reaction energy: 7.5 ± 0.5 kcal/mol

Reactant: C=CN1CCOC1
Product: C=CN(C=C)CO
Barrier: 83.2 ± 0.5 kcal/mol
Reaction energy: 2.5 ± 0.5 kcal/mol

Reactant: C=CN1CCOC1
Product: C=COCCN=C
Barrier: 89.0 ± 0.5 kcal/mol
Reaction energy: 10.2 ± 0.5 kcal/mol

Reactant: C=CN1CCOC1
Product: C=CN(C=O)CC
Barrier: 107.3 ± 2.1 kcal/mol
Reaction energy: -23.2 ± 0.5 kcal/mol

---

Reactant: CN1CC/C1=C(\O)Cl
Product: CN1CCC1=C=O.Cl
Barrier: 50.9 ± 0.6 kcal/mol
Reaction energy: 20.0 ± 0.6 kcal/mol

Reactant: CN1CC/C1=C(\O)Cl
Product: CN1CCC1C(=O)Cl
Barrier: 59.4 ± 0.6 kcal/mol
Reaction energy: -18.8 ± 0.6 kcal/mol

Reactant: CN1CC/C1=C(\O)Cl
Product: C[N+]1=CC[C-]1C(O)Cl
Barrier: 74.8 ± 0.6 kcal/mol
Reaction energy: 27.0 ± 0.6 kcal/mol

---

Reactant: C=NC1(CCO)OC(C)=NS1
Product: C=N/C(CCO)=[S+]/N=C(/C)[O-]
Barrier: 29.3 ± 0.8 kcal/mol
Reaction energy: 23.0 ± 0.8 kcal/mol

Reactant: C=NC1(CCO)OC(C)=NS1
Product: C=N[C@]12CCO[C@](C)(NS1)O2
Barrier: 53.2 ± 0.8 kcal/mol
Reaction energy: 1.7 ± 0.8 kcal/mol

Reactant: C=NC1(CCO)OC(C)=NS1
Product: C=N/C(=C/CO)O/C(C)=N\S
Barrier: 61.6 ± 2.1 kcal/mol
Reaction energy: 27.7 ± 0.8 kcal/mol

Reactant: C=NC1(CCO)OC(C)=NS1
Product: C=NC1(CCO)OC(=C)NS1
Barrier: 79.8 ± 0.8 kcal/mol
Reaction energy: 22.4 ± 0.8 kcal/mol

---

Reactant: COCc1ccc(C)n1C
Product: C=C1CC=C(C)N1C.C=O
Barrier: 58.0 ± 0.7 kcal/mol
Reaction energy: 28.8 ± 0.7 kcal/mol

Reactant: COCc1ccc(C)n1C
Product: CO/C=C1\C=CC(C)N1C
Barrier: 87.7 ± 0.7 kcal/mol
Reaction energy: 23.0 ± 0.7 kcal/mol

Reactant: COCc1ccc(C)n1C
Product: C.Cc1ccc(C=O)n1C
Barrier: 90.5 ± 2.1 kcal/mol
Reaction energy: -7.6 ± 0.7 kcal/mol

Reactant: COCc1ccc(C)n1C
Product: C/N=C(C)/C=C\C=C\OC
Barrier: 98.7 ± 0.7 kcal/mol
Reaction energy: 27.5 ± 0.7 kcal/mol